Addition, calculated (electronic energies, gas phase; relative to separate molecules; closed-shell steps only; machine-learned potential)

barrier, reaction energy in kJ/mol
C#N.N=CC(F)F → N=CNC=C(F)F: 199 ± 2, -33 ± 2
N=CC(=O)O.NN → N=CC(O)(O)NN: 135 ± 2, -24 ± 2
CC(=O)O.N=CCCO → C=C(O)OC(N)CCO: 159 ± 3, +68 ± 3
COCC=N.S → COCC(N)S: 112 ± 2, -79 ± 2
C=CC(=C)OC.N=CF → C=C=C(CNCF)OC: 268 ± 3, +28 ± 3
C#C/C(C)=C\Cl.O[C@@H]1C[C@]1(O)Br → C#C[C@H](C)[C@H](Cl)O[C@]1(Br)C[C@H]1O: 229 ± 4, -63 ± 4
CC(C)C=N.NN → CC(C)C(N)NN: 161 ± 2, -77 ± 2
C/C(=C/O)NO.COCC(N)S → COC[C@@H](N)S[C@H](O)[C@H](C)NO: 222 ± 4, -70 ± 4
C#N.COC=N → N=CCOC=N: 339 ± 2, -29 ± 2
BO.N=Cc1ccco1 → N=C[C@@H]1C=C[C@@H](BO)O1: 159 ± 3, -41 ± 3
C#N.N=CC1CC1 → N=C/N=C\C1CC1: 212 ± 2, -34 ± 2
C[Si]1(F)C=N1.O=C(O)C#CF → C[Si]1(F)C=[N+]1C(F)=C=C([O-])O: 33 ± 3, -30 ± 4
C=P.CCC=N → CC/C=N\PC: 112 ± 2, -128 ± 2
C=CC(=C)C.CC(=O)C=N → C=C(C=N)OC(C)C(=C)C: 177 ± 3, -21 ± 3
C=COC.N=CS → COC(C)NC=S: 80 ± 2, -141 ± 2